Calculated barriers (gas phase, electronic energies; relative to separate molecules; closed-shell steps only; from a machine-learned potential)

From PC1=CCC=C1.S=C1ON2SC12
- PC1=C[C@@H]2C[C@H]1[C@@]1(ON3S[C@@H]31)S2: barrier 48 ± 4 kJ/mol

From OC[C+]1CCCC1
- [OH2+]CC1=CCCC1: barrier 94 ± 1 kJ/mol
- C=C(CO)CC[CH2+]: barrier 180 ± 1 kJ/mol

From FC(F)=NC(=S)C1CO1
- FC1(F)N=C2SC2CO1: barrier 90 ± 3 kJ/mol
- FC1(F)N=C2SCC2O1: barrier 162 ± 9 kJ/mol
- FC(F)/N=C1/SC12CO2: barrier 239 ± 3 kJ/mol
- FC(F)=N/C(S)=C1/CO1: barrier 262 ± 3 kJ/mol

From CC1(C)CCCC(N)(N)C1
- CC1(C)CCCC(=N)C1.N: barrier 241 ± 3 kJ/mol
- CC1(C)CCC=C(N)C1.N: barrier 306 ± 3 kJ/mol
- CC(C)(C)CCCC(=N)N: barrier 380 ± 3 kJ/mol
- CCCC(N)(N)C=C(C)C: barrier 424 ± 9 kJ/mol
- C=CCC(C)(C)C[C-](N)[NH3+]: barrier 432 ± 3 kJ/mol

From O=C(P)OCCNO
- ON1CCOC1(O)P: barrier 185 ± 3 kJ/mol
- ONCCOC(O)=P: barrier 218 ± 2 kJ/mol
- O=C=P.OCCNO: barrier 240 ± 2 kJ/mol
- O=C(P)ONCCO: barrier 253 ± 2 kJ/mol
- N=CCOC(=O)P.O: barrier 258 ± 2 kJ/mol

From CC(C)[C@@](C)(Cl)[C@H](C)C=O
- C=C(C(C)C)C(C)C=O.Cl: barrier 202 ± 3 kJ/mol
- C/C(=C\O)C(C)(Cl)C(C)C: barrier 300 ± 3 kJ/mol
- C/C(Cl)=C(/C)C=O.CCC: barrier 422 ± 3 kJ/mol
- C=CC.C[C@H](Cl)[C@H](C)C=O: barrier 459 ± 3 kJ/mol
- CCC(=O)C(C)(Cl)C(C)C: barrier 513 ± 9 kJ/mol